Isomers by computed energy, kJ/mol (electronic energies, gas phase; best shapes found; ±3 kJ/mol)

| isomer | energy |
|---|---|
| N#CC1OC(=N)CC1=O | 0 |
| N#CCC(=O)C(O)C#N | 8 |
| N#CC/C(O)=C(\O)C#N | 27 |
| N#C/C=C(/O)C(O)C#N | 31 |
| N#CC[C@@]1(O)O[C@H]1C#N | 74 |
| N#C/C=C(/[O-])C(O)C#[NH+] | 196 |
| N#C/C(O)=C(/[O-])CC#[NH+] | 225 |

| isomer | energy |
|---|---|
| CCC(C)C(=C/C=O)/C=C/Cl | 0 |
| CC[C@@H](C)C1=C[C@@H](Cl)[C@H]1C=O | 30 |
| CCC(C)=C=CC(Cl)CC=O | 48 |
| CCC(C)=C=CC(Cl)/C=C/O | 88 |

| isomer | energy |
|---|---|
| C=C1C(=O)[C@@H](Cl)[C@H]1C | 0 |
| C=CC(C)C(Cl)=C=O | 35 |
| C=C1C(O)=C(Cl)C1C | 36 |
| C[C@@H]1[C@]2(C)C(=O)[C@@]12Cl | 81 |
| CC1=C(O)[C@@]2(Cl)C[C@@H]12 | 122 |
| CC1=C(O)C(Cl)=C1C | 174 |

| isomer | energy |
|---|---|
| COB(Br)C(C)/C=C/Cl | 0 |
| COBC(C)/C=C(/Cl)Br | 149 |
| CC1C=C(Cl)[O+](C)[BH-]1Br | 171 |